Lowest calculated barriers found (electronic energies, gas phase; products apart; closed-shell steps only; from a machine-learned potential)

product, barrier, reaction energy (kcal/mol)

Start: C=C/C(=C\C)C(C)Cl
C[C@@H](Cl)C1=CC[C@@H]1C	47.3 ± 0.6	7.0 ± 0.6  (ring closure (ring of 4))

Start: CCOC(=O)C(=S)OCC
C=C.CCOC(=S)C(=O)O	52.1 ± 0.7	19.4 ± 0.7  (loss of ethylene)
CC=O.CCOC(=O)C=S	70.8 ± 0.7	20.1 ± 0.7  (loss of acetaldehyde)
CC=O.CCOC(O)=C=S	90.4 ± 0.8	55.2 ± 0.7  (loss of acetaldehyde)

Start: C=C=NC[C@@](C)(CC)[C@@H](C)F
C/C=C(/C)C(C)F.C=CN=C	56.1 ± 0.8	19.4 ± 0.8
C=C(CC)C(C)F.C=CN=C	59.2 ± 0.8	20.3 ± 0.8
C[C@@H](F)[C@@]1(C)CN2C[C@H]2[C@@H]1C	73.4 ± 0.8	-4.8 ± 0.8
CC[C@@]1([C@@H](C)F)CN=C(C)C1	74.7 ± 0.8	-30.4 ± 0.8

Start: O=S(=O)(O)OCc1ccncc1
O=S1(=O)OCC2(C=CN=CC2)O1	53.9 ± 0.8	25.1 ± 0.8
O=S1(=O)OC[C@@H]2C=CN=C[C@H]2O1	67.5 ± 0.8	24.1 ± 0.8

Start: CC/N=C(/CCO)OC
C=C(NCC)OC.C=O	34.1 ± 0.6	28.4 ± 0.6  (loss of formaldehyde)
CCNC1(OC)CCO1	47.0 ± 0.6	13.4 ± 0.6
CCN/C(=C\CO)OC	60.7 ± 0.6	9.4 ± 0.6
C.C/C=N\C(=O)CCO	73.4 ± 0.7	-2.5 ± 0.6  (loss of methane)
CCN=C=CCO.CO	75.4 ± 0.6	35.9 ± 0.6  (loss of methanol)

Start: COC1(O)OCCO1
COC(=O)OCCO	34.3 ± 0.3	-11.5 ± 0.3
CO.O=C1OCCO1	38.7 ± 0.3	0.6 ± 0.3  (loss of methanol)
COCCOC(=O)O	78.9 ± 0.3	-10.6 ± 0.3

Start: C=C1C=CB/C(=C/C)O1
C=C[C@@]12BC=C[C@]1(C)O2	65.1 ± 0.6	24.3 ± 0.6
C=C1O/C(=C\C)B2CC21	76.2 ± 0.6	37.6 ± 0.6
C/C=C1/BC2C=C(C2)O1	77.0 ± 0.6	65.2 ± 0.6  (ring closure (ring of 4))
CC1Cc2cc[bH-]c1[o+]2	86.1 ± 2.1	77.2 ± 2.1  (ring closure (ring of 5))
C=CC1=[O+]C(=C)C2C[BH-]12	86.8 ± 0.7	25.9 ± 0.7
C=C/C=C\BC(=O)C=C	87.7 ± 0.6	20.1 ± 0.6

Start: CC1=C(C)C(C)N1
C/C=C(\C)C(C)=N	29.8 ± 0.5	-17.1 ± 0.5  (ring opening)
C/C=C(/C)C(C)=N	35.1 ± 0.5	-14.6 ± 0.5  (ring opening)
C=CC(C)C(C)=N	74.1 ± 0.5	-11.8 ± 0.5
C=C1[NH2+]C(C)[C-]1C	77.4 ± 0.5	49.6 ± 0.5  ([1,3] hydrogen shift)

Start: CC(=O)NOC(C)=O
CC(=O)O/N=C(/C)O	30.3 ± 0.6	3.3 ± 0.6
CC(=O)O.CN=C=O	39.1 ± 0.6	-24.4 ± 0.6  (loss of acetic acid)
CC(=O)O/N=C(\C)O	43.5 ± 0.6	6.2 ± 0.6  ([1,3] hydrogen shift)
C/C(O)=[NH+]/[O-].C=C=O	48.4 ± 0.6	48.0 ± 0.6  (loss of ketene)
C=C1NOC(C)(O)O1	64.5 ± 0.6	27.2 ± 0.6
CC(=N)OOC(C)=O	67.9 ± 2.1	35.1 ± 0.6  ([3,3] sigmatropic shift)
C=C(O)NOC(C)=O	69.8 ± 0.6	20.1 ± 0.6  ([1,3] hydrogen shift)
C=C(O)ONC(C)=O	76.7 ± 0.6	24.4 ± 0.6  ([1,3] hydrogen shift)
C.CC(=O)ON=C=O	81.3 ± 0.6	23.7 ± 0.6  (loss of methane)

Start: CCN(C)CC(P)(Cl)SC
CCN(C)CC(=P)SC.Cl	28.6 ± 0.7	9.5 ± 0.7  (loss of hydrogen chloride)
CCN(C)CC(=P)Cl.CS	53.2 ± 0.7	19.4 ± 0.7  (loss of methanethiol)
C=C.CNCC(P)(Cl)SC	69.2 ± 0.7	19.7 ± 0.7  (loss of ethylene)

Start: C=CC/N=C(/CF)C(F)NN
CC1CN1/C(CF)=C(/F)NN	51.1 ± 0.8	11.3 ± 0.8
NN1CCCN=C(CF)C1F	64.1 ± 0.8	-15.3 ± 0.8
C=CC/N=C(/CF)C(=N)F.N	65.4 ± 0.8	-13.7 ± 0.8  (loss of ammonia)
C[C@@H]1CN=C(CF)[C@]1(F)NN	82.9 ± 0.8	-26.5 ± 0.8

Start: C=C(C)C(=C=O)CP
CC1=C(CP)C(=O)C1	26.4 ± 0.6	-4.1 ± 0.6  (ring closure (ring of 4))
C=C(C)C1(C=O)CP1	36.8 ± 2.1	-4.4 ± 0.6
CC(C)=C1C(=O)C1P	61.4 ± 0.6	23.7 ± 0.6